Lowest calculated barriers found (gas phase, no zero-point energy; ±0.6 kcal/mol)

Reactions of C=C(S)C1(Br)OCCS1

| product | reaction energy (kcal/mol) | barrier (kcal/mol) |
|---|---|---|
| C/C(S)=C(/Br)OCC=S | 20 | 52 |
| C=C(S)C(=O)SCCBr | -11 | 55 |
| C/C(S)=C(/Br)SCC=O | 1 | 56 |
| CC(=S)C1(Br)OCCS1 | -3 | 58 |
| C=CSC(O)(Br)C(=C)S | 14 | 76 |